Computed activation energies (gas phase, no zero-point energy; relative to separate molecules; closed-shell steps only)

product, barrier (eV)

Reactions of C[C@]1(Cl)CCC[C@H]1[C@@H](O)F
CC1=CCC[C@H]1[C@@H](O)F.Cl	1.80 ± 0.03  (loss of hydrogen chloride)
C[C@]1(Cl)CCC[C@H]1C=O.F	1.93 ± 0.03  (loss of hydrogen fluoride)
C=C1CCC[C@H]1[C@@H](O)F.Cl	2.07 ± 0.03  (loss of hydrogen chloride)
CC1(Cl)CCC/C1=C/O.F	2.52 ± 0.03  (loss of hydrogen fluoride)
CC1(Cl)CCC/C1=C\F.O	3.38 ± 0.03  (loss of water)
C[C@]1(Cl)CCC[C@@H](F)[C@@H]1O	3.91 ± 0.03


Reactions of CCC(F)(S)N(N)S
CCC(F)(S)N([NH3+])[S-]	1.36 ± 0.03  ([1,3] hydrogen shift)
CCC(=S)N(N)S.F	1.42 ± 0.02  (loss of hydrogen fluoride)
CCC(F)=S.NNS	1.52 ± 0.03


Reactions of CC(C=O)NN
C/C(=C/O)NN	2.13 ± 0.02
C/C=C/O.N=N	2.14 ± 0.02
CC=N.NC=O	2.57 ± 0.02
CC(=N)C=O.N	2.58 ± 0.02  (loss of ammonia)
C/C(=C\O)NN	3.21 ± 0.02  ([1,3] hydrogen shift)
C[C@H]1NN[C@@H]1O	4.09 ± 0.02


Reactions of C=C[C@]1(C)CCS[C@@]1(C)F
C=CC1(C)CCSC1=C.F	2.16 ± 0.03  (loss of hydrogen fluoride)
C=C(F)SCC/C(C)=C/C	2.60 ± 0.03
C=CC(C)(C=C)C(C)(F)S	3.62 ± 0.09
C[C@H]1[C@H]2C[C@]1(C)[C@](C)(F)S2	4.33 ± 0.03


Reactions of CC(C)C1=C(N=N)C1C
C=CC(=C=NN)C(C)C	1.28 ± 0.03
CC(C)=C1/C(=N\N)C1C	1.38 ± 0.03  ([1,5] hydrogen shift)
C[C@H]1/C(=N/N)[C@@]12C[C@H]2C	2.12 ± 0.03
C[C@H]1C[C@]12/C(=N\N)[C@@H]2C	2.14 ± 0.03
CC1=C(C(C)C)C/1=N/N	2.23 ± 0.03  ([1,5] hydrogen shift)
C/C=C1/C(=N\NC)C1C	3.04 ± 0.03  ([1,5] shift of a group)


Reactions of C=NSC#CC
C#N.CC=C=S	1.31 ± 0.02  (loss of hydrogen cyanide)
C=C=[C-]/[S+]=N\C	2.79 ± 0.02  ([1,6] hydrogen shift)


Reactions of N=C(CO)OCC(O)F
F.N=C(CO)OCC=O	2.15 ± 0.03  (loss of hydrogen fluoride)
N[C@]1(CO)OC[C@@H](F)O1	2.16 ± 0.03
N[C@]1(CO)OC[C@H](F)O1	2.17 ± 0.03
F.N=C(CO)O/C=C/O	2.77 ± 0.03  (loss of hydrogen fluoride)
N#CCO.OCC(O)F	2.96 ± 0.03
C=O.OCC(O)F.[C-]#[NH+]	3.20 ± 0.03
N/C(=C/O)OCC(O)F	3.23 ± 0.03  ([1,3] hydrogen shift)
N=C(CO)O/C=C/F.O	3.59 ± 0.03  (loss of water)


Reactions of O=CC1=[PH]=C1
O=CC1C=P1	1.89 ± 0.02  ([1,2] hydrogen shift)
O/C=C1C=P/1	2.04 ± 0.02  ([1,4] hydrogen shift)
O=C=C=CP	2.11 ± 0.09
O=C=C1C=P1.[H][H]	2.27 ± 0.02  (loss of hydrogen)
O=CC1=PC1	2.31 ± 0.02  ([1,2] hydrogen shift)
C1C2=P13OC23	2.57 ± 0.02
C#CP.[C-]#[O+]	2.77 ± 0.02  (loss of carbon monoxide)
C1=PC12CO2	3.31 ± 0.02


Reactions of CC(=O)C(=O)Cl.Cl[C@H]1[C@@H]2CP[C@H]12
CC(=O)C(=O)P1C[C@H]2[C@H](Cl)[C@H]21.Cl	1.63 ± 0.04
CC(=O)[C@H](Cl)OP1C[C@H]2[C@H](Cl)[C@H]21	1.74 ± 0.04  (addition)


Reactions of CC1=CSC2=NC12
C/C(C=S)=C/C#N	0.16 ± 0.02
C#CC.S=C1C=N1	2.42 ± 0.02  (retro-[4+2] cycloaddition)


Reactions of CC12NCC(=O)C(N)=C1[SiH2]2
CC1=[NH+]CC([O-])=C(N)C1=[SiH2]	0.58 ± 0.03  (ring opening)
C[C@]12NC[C@]3(O)C(=N)[C@]13[SiH2]2	2.05 ± 0.03
C[C@]12NC[C@@]3(O)C(=N)[C@@]13[SiH2]2	2.48 ± 0.03
C[C@]12NCC(=O)C(=N)[C@H]1[SiH2]2	2.56 ± 0.03  ([1,3] hydrogen shift)
C[C@]12[SiH2]C1=C(N)[C@]1(O)CN12	3.27 ± 0.03


Reactions of CC[C@H](O)[C@H](Cl)C(C)C
CCC(O)C=C(C)C.Cl	2.47 ± 0.03  (loss of hydrogen chloride)
CC/C(O)=C/C(C)C.Cl	2.51 ± 0.03  (loss of hydrogen chloride)
CC.CC(C)C(Cl)C=O	3.94 ± 0.03  (loss of ethane)